Computed activation energies (gas phase, electronic energies; relative to the pair in contact; machine-learned potential, ±0.7 kcal/mol)

{
 "reactant": "C=C[O-].COCCN=C=N",
 "reactions_kcal_mol": [
  {
   "product": "C=CO/C([NH-])=N\\CCOC",
   "barrier": 11.8,
   "type": "addition"
  },
  {
   "product": "C=COCCOC.N#C[NH-]",
   "barrier": 33.6,
   "type": "substitution at carbon"
  },
  {
   "product": "C=CO.COCCN=C=[N-]",
   "barrier": 61.0
  }
 ]
}

{
 "reactant": "CC(=O)[O-].COCC1=CC(=O)NC1=O",
 "reactions_kcal_mol": [
  {
   "product": "COCC1(OC(C)=O)C=C([O-])NC1=O",
   "barrier": 10.2,
   "type": "addition"
  }
 ]
}

{
 "reactant": "N=C=NCC(F)(F)F.[F-]",
 "reactions_kcal_mol": [
  {
   "product": "F.[N-]=C=NCC(F)(F)F",
   "barrier": 6.0,
   "type": "hydrogen transfer between molecules"
  },
  {
   "product": "F.F.[N-]=C=NC=C(F)F",
   "barrier": 28.8,
   "type": "loss of hydrogen fluoride"
  },
  {
   "product": "[NH-]/C(F)=N/CC(F)(F)F",
   "barrier": 31.6
  }
 ]
}

{
 "reactant": "CC(=O)[O-].O=C1C=C(Cl)C(=O)N1",
 "reactions_kcal_mol": [
  {
   "product": "CC(=O)OC1C(=O)NC([O-])=C1Cl",
   "barrier": 7.8,
   "type": "addition"
  }
 ]
}